Calculated reaction energies (gas phase, no zero-point energy; relative to separate molecules; products apart, ions in contact; closed-shell steps only)

reaction, reaction energy (kJ/mol)
C=C=CSC.OC/N=N/CBr -> C=C(/C=[S+]/C)N(CBr)[N-]CO | 34 ± 9
C=C=CSC.OC/N=N/CBr -> C=CC(SC)N(CO)/N=C/Br | -130 ± 3
C=C=CSC.OC/N=N/CBr -> C=CC(SC)N(CBr)/N=C/O | -153 ± 3
N#CC(F)(Br)C1(N)CC1 -> N=C1CC1.N=C=C(F)Br | 293 ± 3
N#CC(F)(Br)C1(N)CC1 -> N#C[C@@](F)(Br)[C@@]1([NH3+])[CH-]C1 | 308 ± 3
N#CC(F)(Br)C1(N)CC1 -> FC1(Br)[C]NNC12CC2 | 215 ± 3
N#CC(F)(Br)C1(N)CC1 -> N#CC(F)Br.N=C1CC1 | 166 ± 3
N#CC(F)(Br)C1(N)CC1 -> N#C[C@@]1(N)CC[C@]1(F)Br | -42 ± 3
N#CC(F)(Br)C1(N)CC1 -> N=C=C(F)Br.NC1=CC1 | 347 ± 3
N#CC(F)(Br)C1(N)CC1 -> N=C1NC2(CC2)C1(F)Br | 60 ± 3
CC(F)(C=C=N)C(=O)F -> CC1=CC(=N)OC1(F)F | -100 ± 3
CC(F)(C=C=N)C(=O)F -> C[C@@]1(F)[C@@H](C#N)[C@]1(O)F | 31 ± 3
CC(F)(C=C=N)C(=O)F -> C/C(=C\C#N)C(=O)F.F | -71 ± 3
CC(F)(C=C=N)C(=O)F -> C=C(C=C=N)C(=O)F.F | 33 ± 3
CC(F)(C=C=N)C(=O)F -> CC(F)(CC#N)C(=O)F | -104 ± 3
CC(F)(C=C=N)C(=O)F -> C#CN.C=C(F)C(=O)F | 167 ± 3
NC(O)=C=CC(N)CBr -> NC(C=C=C([NH3+])[O-])CBr | 83 ± 3
NC(O)=C=CC(N)CBr -> N.NC(C=C=C=O)CBr | 55 ± 3
NC(O)=C=CC(N)CBr -> N=C(O)/C=C/C(N)CBr | -108 ± 3
NC(O)=C=CC(N)CBr -> N=C=C=CC(N)CBr.O | 85 ± 3
NC(O)=C=CC(N)CBr -> C#CC(N)O.N/C=C/Br | 129 ± 3
NC(O)=C=CC(N)CBr -> CBr.N=CC=C=C(N)O | 80 ± 3
CO[C@@H](C)[C@@H](Br)COCO -> C=O.CO[C@@H](C)[C@@H](Br)CO | 69 ± 3
CO[C@@H](C)[C@@H](Br)COCO -> CO[C@@H](C)C[C@@H](Br)OCO | -7 ± 3
CO[C@@H](C)[C@@H](Br)COCO -> C=CC(Br)COCO.CO | 91 ± 3
CO[C@@H](C)[C@@H](Br)COCO -> CO.CO[C@@H](C)[C@@H](Br)C=O | 62 ± 3
CO[C@@H](C)[C@@H](Br)COCO -> CO[C@@H](C)[C@H](C)Br.O=CO | -53 ± 3
CCC(C)(O)F -> CCC(C)=O.F | 40 ± 2
CCC(C)(O)F -> C=C(O)CC.F | 88 ± 2
CCC(C)(O)F -> C/C=C(/C)O.F | 84 ± 2
CCC(C)(O)F -> C=C(F)CC.O | 99 ± 2
CCC(C)(O)F -> C/C=C(\C)F.O | 96 ± 2
CCC(C)(O)F -> C.CCC(=O)F | 14 ± 2
CCC(C)(O)F -> CC.CC(=O)F | 25 ± 2
CNC1=NCS1.OC1(Br)NSS1 -> C/[NH+]=C1\NCS1.O=C1NSS1.[Br-] | -183 ± 4
CC1=COC(O)=N1.OC1CC2=CON21 -> C=C1N=C(O)O[C@@H]1[C@@H]1ON2[C@@H](O)C[C@@H]12 | -184 ± 4
CC1=COC(O)=N1.OC1CC2=CON21 -> C[C@@H]1N=C(O)O[C@H]1O[C@@H]1CC2=CON21 | -30 ± 4